Loss of acetylene: 5 computed examples (gas phase, electronic energies; products apart; closed-shell steps only; from a machine-learned potential, ±0.6 kcal/mol)

reaction energy in kcal/mol
C#CC1C=C(F)NS1 → C#C.Fc1ccsn1: -10
C#C/C(O)=N\C → C#C.CN=C=O: 5
C=COC(=O)CC/C(Cl)=N/C → C#C.C/N=C(\Cl)CCC(=O)O: 28
C=COC#CC#CC1=C2CC12 → C#C.O=C=CC#CC1=C2CC12: 3
C#C/C(C=C)=C(\C)CS → C#C.C=C=C=C(C)CS: 51